Addition: 15 computed examples (gas phase, electronic energies; relative to separate molecules; closed-shell steps only)

reaction energy, barrier in kJ/mol
N#C/C=C/Cc1ccccc1.S>>N=C(S)/C=C/Cc1ccccc1  -24 ± 4  207 ± 4
C=C/C=C\C#N.CN(C)C>>CN(C)CC/C=C\CC#N  -75 ± 3  209 ± 9
CC(=O)O/C=C\C#N.OO>>CC(=O)OC(CC#N)OO  -93 ± 3  182 ± 3
C/C=N\SC.C=NC1(N)C=C1>>C=CN(SC)[C@H]1C[C@@]1(N)N=C  -155 ± 3  172 ± 3
CC(=S)C1CO1.OC1C/C1=C/Cl>>C[C@H](S[C@H](Cl)C1=C[C@@H]1O)[C@@H]1CO1  -31 ± 4  133 ± 4
CC(C=O)NN.OC1COCO1>>C[C@H](NN)[C@H](O)O[C@H]1COCO1  -56 ± 4  160 ± 4
C=P.N#C/C=C\C=O>>C=PC(C=O)CC#N  -110 ± 2  120 ± 2
C=C(C)/C=C/C#N.P>>C=C(C)C(P)C=C=N  35 ± 2  243 ± 2
N#C/C=C/C1CCC1.c1c[nH]cn1>>C(=CCC1CCC1)=Nc1ncc[nH]1  19 ± 4  347 ± 4
C=P(C)(C)C.N#C/C=C\C1CC1>>CP(C)(C)(C)/C(C#N)=C/C1CC1  4 ± 4  76 ± 4
N#C/C=C\CCl.O>>N#CCC(O)CCl  -64 ± 2  208 ± 2
C=P.N#C/C=C/Cl>>C=PC(C#N)CCl  -114 ± 2  133 ± 2
F.N#C/C=C/C=O>>N#CC(F)CC=O  -26 ± 2  228 ± 2
C#N.CC/C=C\C#N>>CCC=C=C=NC=N  129 ± 2  220 ± 2
BO.N#C/C=C/C1CCC1>>BOC(C=C=N)C1CCC1  55 ± 3  263 ± 3